Calculated reactions and barriers (electronic energies, gas phase; relative to separate molecules)

O=CC[CH2:1]C#[CH:2].[CH2:3]=[PH:4] → O=CC[CH:1]=C=[CH:2][PH:4][CH3:3] (addition): broken C1–H5; formed C2–P4, H5–C3; ΔE -31.1 ± 0.6 kcal/mol; barrier 16.0 ± 0.6 kcal/mol

O=CC[CH2:1]C#[CH:2].[CH2:3]=[PH:4] → O=CC[CH:1]=C=[CH:2][CH2:3][PH2:4] (addition): broken C1–H5; formed C2–C3, H5–P4; ΔE -25.1 ± 0.6 kcal/mol; barrier 19.6 ± 0.6 kcal/mol

C#CC[CH2:1]C=[O:2].[CH2:3]=[PH:4] → C#CC/[CH:1]=C\[O:2][PH:4][CH3:3] (addition): broken C1–H5; formed O2–P4, H5–C3; ΔE -26.0 ± 0.6 kcal/mol; barrier 26.2 ± 0.6 kcal/mol

C#CCC[CH:1]=[O:2].C=[PH:3] → C#CCC[CH2:1][O:2][P:3]=C (addition): broken P3–H4; formed C1–H4, O2–P3; ΔE -27.6 ± 0.6 kcal/mol; barrier 37.3 ± 2.1 kcal/mol